Lowest calculated barriers found (gas phase, no zero-point energy; reactants and products apart; closed-shell steps only)

Reactions of NSN(CP)C(F)=S
- C=P.NS/N=C(\F)S: activation energy 48.4 ± 0.6 kcal/mol   ΔE +28.3 ± 0.6 kcal/mol
- F/C(S)=N/CP.N=S: activation energy 49.5 ± 0.6 kcal/mol   ΔE +46.4 ± 2.1 kcal/mol
- NS/N=C(\F)SCP: activation energy 64.1 ± 0.6 kcal/mol   ΔE +4.6 ± 0.6 kcal/mol
- C=P.NSNC(F)=S: activation energy 65.0 ± 0.6 kcal/mol   ΔE +18.6 ± 0.6 kcal/mol
- NSN(C=S)CPF: activation energy 67.8 ± 0.6 kcal/mol   ΔE -19.4 ± 0.6 kcal/mol

---

Reactions of C[C@H]1CC[C@@H]1N=C=O
- CC1=CCC1.N#CO: activation energy 63.0 ± 0.6 kcal/mol   ΔE +46.6 ± 0.6 kcal/mol
- C=CC.C=CN=C=O: activation energy 63.4 ± 2.1 kcal/mol   ΔE +22.6 ± 0.6 kcal/mol
- C=CCC/C=N/C=O: activation energy 69.3 ± 0.6 kcal/mol   ΔE +16.8 ± 0.6 kcal/mol
- CC1C=CC1.N=C=O: activation energy 75.4 ± 0.6 kcal/mol   ΔE +24.8 ± 0.6 kcal/mol
- CC1C=NC(=O)CC1: activation energy 77.5 ± 0.6 kcal/mol   ΔE -7.6 ± 0.6 kcal/mol
- CC1CCC=NC1=O: activation energy 78.1 ± 0.6 kcal/mol   ΔE -8.5 ± 0.6 kcal/mol

---

Reactions of C=CN(S)C1(C)C=C(C)CC1
- C/C=N\S.CC1=CCC(C)=C1: activation energy 48.3 ± 0.8 kcal/mol   ΔE +9.0 ± 0.8 kcal/mol

---

Reactions of CN1OC(C)(F)C(=O)S1
- C=C1ON(C)SC1=O.F: activation energy 58.3 ± 0.6 kcal/mol   ΔE +18.7 ± 0.6 kcal/mol
- C=NOC(C)(F)C(O)=S: activation energy 66.3 ± 0.6 kcal/mol   ΔE +1.2 ± 0.6 kcal/mol
- CC1(F)OC1=S.CN=O: activation energy 71.7 ± 0.7 kcal/mol   ΔE +52.3 ± 0.6 kcal/mol

---

Reactions of CCC[C@H](O)[C@@](C)(O)OC
- CCCC(O)C(C)=O.CO: activation energy 46.1 ± 0.4 kcal/mol   ΔE +12.2 ± 0.4 kcal/mol
- C=C(OC)C(O)CCC.O: activation energy 70.6 ± 0.4 kcal/mol   ΔE +21.3 ± 0.4 kcal/mol
- CCC/C(O)=C(/C)OC.O: activation energy 73.4 ± 0.4 kcal/mol   ΔE +22.8 ± 0.4 kcal/mol
- C=C(O)C(O)CCC.CO: activation energy 74.7 ± 0.4 kcal/mol   ΔE +26.0 ± 0.4 kcal/mol
- C.CCCC(O)C(=O)OC: activation energy 82.0 ± 0.4 kcal/mol   ΔE -2.5 ± 0.4 kcal/mol

---

Reactions of CS/C(C)=C(/O)OC=S
- CSC(C)=C=O.O=CS: activation energy 23.9 ± 0.6 kcal/mol   ΔE +7.2 ± 0.6 kcal/mol
- CS[C@]1(C)C(=O)O[C@H]1S: activation energy 40.0 ± 0.7 kcal/mol   ΔE -17.8 ± 0.6 kcal/mol
- CSC(C)(C=S)C(=O)O: activation energy 40.6 ± 0.6 kcal/mol   ΔE -24.1 ± 0.6 kcal/mol
- CSC(C)=C=O.OC=S: activation energy 50.9 ± 0.6 kcal/mol   ΔE +8.1 ± 0.6 kcal/mol
- CSC(C)=C1OC(S)O1: activation energy 57.2 ± 0.6 kcal/mol   ΔE +13.6 ± 0.6 kcal/mol

---

Reactions of CC=C=C(F)C(C)=O
- CC#C/C(F)=C(/C)O: activation energy 44.9 ± 0.6 kcal/mol   ΔE +4.8 ± 0.6 kcal/mol
- C/C(O)=C(\F)C1=CC1: activation energy 65.1 ± 0.6 kcal/mol   ΔE +25.4 ± 0.6 kcal/mol
- C=C(O)C(F)=C=CC: activation energy 69.1 ± 0.6 kcal/mol   ΔE +10.1 ± 0.6 kcal/mol

---

Reactions of C=[N+]([BH2-]C(O)F)C=C=CO
- O/C=C/C=[N+]1/C[BH-]1C(O)F: activation energy 35.1 ± 0.8 kcal/mol   ΔE -19.8 ± 0.7 kcal/mol

---

Reactions of CC(C)(N)C(C=O)SC1=CC1
- CC(C)=N.O/C=C/SC1=CC1: activation energy 33.7 ± 0.8 kcal/mol   ΔE +27.4 ± 0.8 kcal/mol
- CC(C)(N)/C=C/OC1CC1=S: activation energy 38.6 ± 0.8 kcal/mol   ΔE +3.3 ± 0.8 kcal/mol
- CC(C)(N)/C=C\OC1CC1=S: activation energy 40.0 ± 0.8 kcal/mol   ΔE +5.9 ± 0.8 kcal/mol
- C=C(C)N.O/C=C\SC1=CC1: activation energy 44.8 ± 0.8 kcal/mol   ΔE +25.7 ± 0.8 kcal/mol
- CC1(C)N[C@H](O)[C@@H]1SC1=CC1: activation energy 50.3 ± 0.8 kcal/mol   ΔE +8.3 ± 0.8 kcal/mol
- CC(C)(N)C1SC2(CC2)C1=O: activation energy 51.9 ± 2.2 kcal/mol   ΔE -38.4 ± 0.8 kcal/mol
- CC(C)(N)[C@H]1CO[C@@H]2C=C2S1: activation energy 54.8 ± 0.8 kcal/mol   ΔE +4.2 ± 0.8 kcal/mol

---

Reactions of N/C(=C\P)CF.NCCCNP
- NCCCNP[C@H](P)[C@@H](N)CF: activation energy 38.2 ± 0.9 kcal/mol   ΔE -17.5 ± 0.8 kcal/mol
- NCCCN(P)[C@H](P)[C@@H](N)CF: activation energy 83.8 ± 1.0 kcal/mol   ΔE -7.8 ± 0.8 kcal/mol

---

Reactions of CCOCSC(C)(O)CC
- CCC(C)=O.CCOCS: activation energy 47.5 ± 0.7 kcal/mol   ΔE +10.4 ± 0.7 kcal/mol
- C/C=C(\C)SCOCC.O: activation energy 72.2 ± 0.7 kcal/mol   ΔE +16.1 ± 0.7 kcal/mol
- C=C(CC)SCOCC.O: activation energy 72.3 ± 0.7 kcal/mol   ΔE +16.9 ± 0.7 kcal/mol
- CCOC(C)(CC)SCO: activation energy 78.3 ± 0.7 kcal/mol   ΔE +4.1 ± 0.7 kcal/mol
- C.CCOCSC(=O)CC: activation energy 88.7 ± 0.7 kcal/mol   ΔE +2.5 ± 0.7 kcal/mol
- CC.CCOCSC(C)=O: activation energy 93.8 ± 0.7 kcal/mol   ΔE +6.2 ± 0.7 kcal/mol

---

Reactions of C/N=C/C(=S)NC(C)CO
- C/N=C/[C@]1([S-])[NH2+][C@H](C)CO1: activation energy 57.8 ± 0.7 kcal/mol   ΔE +23.0 ± 0.7 kcal/mol
- C=C(C)NC(=S)/C=N/C.O: activation energy 65.9 ± 0.7 kcal/mol   ΔE +11.3 ± 0.7 kcal/mol
- C/N=C/[C@H]1N[C@H](C)COS1: activation energy 89.0 ± 0.8 kcal/mol   ΔE +25.2 ± 0.7 kcal/mol